Lowest calculated barriers found (gas phase, no zero-point energy; reactants and products apart; closed-shell steps only; machine-learned potential, ±3 kJ/mol)

CC(=O)/C=C/c1cccs1.N

| product | reaction energy (kJ/mol) | barrier (kJ/mol) | kind |
|---|---|---|---|
| CC(N)(O)/C=C/c1cccs1 | -14 | 153 | addition |
| CC(=O)CC(N)c1cccs1 | -40 | 210 | addition |
| CC(=O)C(N)Cc1cccs1 | -43 | 212 | addition |
| CC(=O)C(N)/C=C1/CC=CS1 | +33 | 275 | addition |
| CC(=O)/C=C/C1=CC(N)CS1 | +17 | 280 | addition |
| C=Cc1cccs1.CC(N)=O | -22 | 293 |  |
| C.NC(=O)/C=C/c1cccs1 | -47 | 308 |  |


N#CCC(O)(C#N)COc1ccccc1

| product | reaction energy (kJ/mol) | barrier (kJ/mol) | kind |
|---|---|---|---|
| CC#N.N#CC(=O)COc1ccccc1 | +69 | 395 |  |
| N#CCC(O)(C#N)C=O.c1ccccc1 | +50 | 451 |  |


BO.CC(=O)/C=C/C=O

| product | reaction energy (kJ/mol) | barrier (kJ/mol) | kind |
|---|---|---|---|
| CC(=O)C/C=C\OBO | -225 | 47 | addition |


COC(=O)C(C)(O)C#N

| product | reaction energy (kJ/mol) | barrier (kJ/mol) | kind |
|---|---|---|---|
| CO[C@@]1(O)O[C@]1(C)C#N | +126 | 216 |  |
| CC(=O)C#N.CO.[C-]#[O+] | +132 | 248 |  |
| COC(=O)C(C)=O.[C-]#[NH+] | +135 | 275 |  |
| C=C(C#N)C(=O)OC.O | +49 | 312 | loss of water |


CC(O)(C#N)OC(F)(F)F

| product | reaction energy (kJ/mol) | barrier (kJ/mol) | kind |
|---|---|---|---|
| CC(=O)C#N.F.O=C(F)F | +61 | 153 |  |
| CC(=O)C#N.OC(F)(F)F | +21 | 189 |  |
| CC(=O)OC(F)(F)F.[C-]#[NH+] | +65 | 230 |  |
| C=C(O)C#N.OC(F)(F)F | +55 | 231 |  |
| C=C(C#N)OC(F)(F)F.O | +83 | 338 | loss of water |
| C.N#CC(=O)OC(F)(F)F | +42 | 400 | loss of methane |


CC(O)(C#N)CC#N

| product | reaction energy (kJ/mol) | barrier (kJ/mol) | kind |
|---|---|---|---|
| C=C=N.CC(=O)C#N | +168 | 217 |  |
| C=C(O)C#N.C=C=N | +202 | 296 |  |
| CC#N.CC(=O)C#N | +51 | 388 |  |
| N#CC1(O)CC(=N)C1 | +93 | 437 |  |